Lowest calculated barriers found (electronic energies, gas phase; closed-shell steps only; from a machine-learned potential)

# C=C(CC)C1=NCCN1C
→ CCC1=C2N(C)CCN2C1: activation energy 58.0 ± 0.7 kcal/mol, ΔE +34.7 ± 0.7 kcal/mol  (ring closure (ring of 4))
→ C=[N+]1CC[N-]/C1=C(/C)CC: activation energy 60.6 ± 0.7 kcal/mol, ΔE +52.0 ± 2.1 kcal/mol  ([1,5] hydrogen shift)
→ CC/C(C)=C1\N=CCN1C: activation energy 83.4 ± 0.7 kcal/mol, ΔE +3.9 ± 0.7 kcal/mol  ([1,5] hydrogen shift)
→ C=C(CC)C(/N=C\C)=N\C: activation energy 86.2 ± 0.7 kcal/mol, ΔE +15.3 ± 0.7 kcal/mol
→ C=C(CC)[C-]1NCC[N+]1=C: activation energy 88.5 ± 2.1 kcal/mol, ΔE +38.2 ± 0.7 kcal/mol  ([1,4] hydrogen shift)
→ CCC(C)=C=NC/C=N/C: activation energy 95.7 ± 0.7 kcal/mol, ΔE +26.6 ± 0.7 kcal/mol
→ C=C(/C=N/C/C=N/C)CC: activation energy 97.6 ± 0.8 kcal/mol, ΔE +16.4 ± 0.7 kcal/mol